Calculated reactions, lowest barriers found (electronic energies, gas phase; products in contact; closed-shell steps only; from a machine-learned potential, ±0.5 kcal/mol)

# O=C(O)CCC(O)=[OH+]

| product | barrier (kcal/mol) | reaction energy (kcal/mol) |
|---|---|---|
| O.O=C1CCC(=[OH+])O1 | 61 | 18 |
| O.O=C1CCC(O)=[O+]1 | 68 | 18 |